[1,4] hydrogen shift: 12 computed examples (gas phase, electronic energies; closed-shell steps only)

(barrier; kJ/mol)
- OCc1cccs1 → [O-]CC1=[S+]C=CC1: 314 ± 2
- CC(=O)C1C[OH+]1 → CC(=[OH+])C1CO1: 4 ± 1
- COC(=S)C[SiH3] → COC(=[SH+])C[SiH2-]: 235 ± 2
- ON/C=C/OC(=S)Cl → [O-]/[NH+]=C\COC(=S)Cl: 129 ± 2
- C=CC1C[OH+]1 → C[CH+]C1CO1: 149 ± 1
- N#CC1C[OH+]1 → [NH+]#CC1CO1: 194 ± 2
- C/C(C=S)=C(\N)N(C)O → CC(C=S)/C(N)=[N+](/C)[O-]: 115 ± 3
- C/C=C1/CCN1 → CCC1=[NH+][CH-]C1: 330 ± 2
- C[C@@]1(F)NC[C@H]1S → C[C@@]1(F)[NH2+]C[C@H]1[S-]: 125 ± 2
- OC1COC=C1C=C=S → OC1=C(/C=C/[S-])C=[O+]C1: 200 ± 3
- O=C(O)C1C[OH+]1 → O=C([OH2+])C1CO1: 78 ± 1
- O=C(O)COC(=S)Cc1ccc(C(F)(F)F)cc1 → [O-]/C(O)=C\OC(=[SH+])Cc1ccc(C(F)(F)F)cc1: 246 ± 5